Calculated reaction path (electronic energies, gas phase; machine-learned potential, ±0.6 kcal/mol)

CNN(C)C(Cl)C(C)C → CNN(C)C=C(C)C.Cl (loss of hydrogen chloride)

Reactant (Å):
C -0.33 -2.05 2.17
N 0.83 -1.45 1.51
N 0.60 -0.83 0.25
C 0.75 -1.78 -0.83
C -0.43 0.12 0.15
Cl -2.13 -0.66 -0.13
C -0.24 1.15 -0.95
C 1.18 1.72 -0.89
C -1.26 2.28 -0.82
H 0.02 -2.51 3.08
H -0.75 -2.83 1.53
H -1.14 -1.35 2.41
H 1.25 -0.75 2.11
H 1.72 -2.25 -0.75
H -0.03 -2.54 -0.82
H 0.68 -1.25 -1.78
H -0.55 0.61 1.12
H -0.38 0.66 -1.91
H 1.37 2.15 0.10
H 1.93 0.96 -1.07
H 1.29 2.51 -1.63
H -1.15 2.78 0.14
H -1.09 3.02 -1.60
H -2.28 1.91 -0.91

Transition state (Å), 26.6 kcal/mol above it:
C -1.05 -2.18 1.87
N 0.28 -1.58 1.85
N 0.49 -0.84 0.66
C 1.15 -1.59 -0.39
C -0.02 0.37 0.56
Cl -1.68 -0.52 -2.24
C -0.02 1.24 -0.55
C 1.17 1.40 -1.47
C -0.75 2.55 -0.32
H -1.16 -2.72 2.80
H -1.13 -2.89 1.04
H -1.85 -1.45 1.76
H 0.40 -0.94 2.63
H 2.23 -1.45 -0.34
H 0.93 -2.64 -0.22
H 0.75 -1.29 -1.35
H -0.66 0.63 1.40
H -0.83 0.50 -1.24
H 1.78 2.25 -1.15
H 1.82 0.53 -1.51
H 0.83 1.60 -2.49
H -0.10 3.30 0.13
H -1.10 2.94 -1.28
H -1.63 2.42 0.31

Product (Å), at 16.8 kcal/mol:
C -1.13 -2.13 1.61
N 0.25 -1.68 1.79
N 0.70 -0.82 0.76
C 1.25 -1.55 -0.37
C 0.02 0.38 0.60
Cl -2.09 -0.42 -2.09
C 0.21 1.37 -0.29
C 1.30 1.43 -1.32
C -0.68 2.58 -0.24
H -1.39 -2.77 2.44
H -1.19 -2.71 0.69
H -1.87 -1.32 1.54
H 0.36 -1.20 2.67
H 2.33 -1.47 -0.41
H 0.99 -2.60 -0.25
H 0.83 -1.19 -1.30
H -0.75 0.53 1.35
H -1.30 0.12 -1.22
H 1.74 2.43 -1.32
H 2.10 0.71 -1.14
H 0.91 1.26 -2.33
H -0.09 3.49 -0.08
H -1.21 2.71 -1.19
H -1.42 2.51 0.55

Bond lengths, start to saddle to product (Å; atoms in order): C5–Cl6 1.88, 3.37, 3.51; C7–H18 1.09, 1.29, 2.17; Cl6–H18 2.82, 1.66, 1.30